Loss of ethanol, calculated barrier and reaction energy (electronic energies, gas phase; reactants and products apart; closed-shell steps only; from a machine-learned potential, ±0.6 kcal/mol)

(barrier, reaction energy; kcal/mol)
- CCO[C@@]1(C)S[C@@H]1C → CC1=C(C)S1.CCO: 79.9, 43.9
- C#CP1CC1=C.CCOC(=N)N → C#CP1CC1=C.CCO.N=C=N: 78.3, 25.9
- CCO[C@@]1(C)S[C@@H]1C → C=C1SC1C.CCO: 78.7, 27.9
- CC(N)=C=CCCO → C#CC(C)=N.CCO: 84.7, 19.7
- CCOC(C)(N)C#CF → CC(=N)C#CF.CCO: 54.1, 12.7
- CC(N)=C=CCCO → C#CC(=C)N.CCO: 90.1, 23.3